Loss of ethanol, calculated (gas phase, electronic energies; closed-shell steps only)

barrier in kJ/mol
O=C(S)CCO | CCO.O=C=S | 310 ± 2
CCO/C(CO)=C(/C)[SiH2]C | CCO.C[SiH2]C(C)=C=CO | 334 ± 3
N=C(CCO)CCO | CCO.N#CCCO | 445 ± 2
CCC(C)CO | C=CC.CCO | 458 ± 1